Loss of ethane, calculated (gas phase, no zero-point energy; products apart, ions in contact; closed-shell steps only)

barrier, reaction energy in kcal/mol
CCC(=[NH2+])Cc1ccc(F)cc1>>CC.[NH+]#CCc1ccc(F)cc1  90.9 ± 0.8  45.0 ± 0.8
CCC1([SiH3])CN1>>CC.[SiH3]C1=NC1  102.8 ± 0.4  26.5 ± 0.4
CC[C@@H](O)[C@H](C)CC#N>>CC.CC(C=O)CC#N  91.7 ± 0.7  14.5 ± 0.6
CCC(O)(CO)CF>>CC.O=C(CO)CF  86.5 ± 0.6  13.2 ± 0.6
C=C(C)S[C@@H](C)[C@](C)(O)CC>>C=C(C)SC(C)C(C)=O.CC  89.1 ± 0.8  10.0 ± 0.8
CCC(C)=[NH2+]>>CC.CC#[NH+]  90.4 ± 0.3  42.7 ± 0.3
C=C=CC(C)(C)C(N)CC>>C=C=CC(C)(C)C=N.CC  102.5 ± 0.7  16.8 ± 0.7
C=C(CC)/N=C(\O)SC>>C=C=NC(=O)SC.CC  67.3 ± 0.6  25.9 ± 0.6
CCC(N)CS[SiH3]>>CC.N=CCS[SiH3]  106.5 ± 0.5  19.4 ± 0.5
CCC=[NH2+]>>C#[NH+].CC  88.5 ± 0.3  52.6 ± 0.3
CCC(C)(S)SCO>>CC.CC(=S)SCO  76.9 ± 0.6  14.5 ± 0.6